Addition, calculated (gas phase, no zero-point energy; relative to separate molecules; closed-shell steps only; from a machine-learned potential, ±0.8 kcal/mol)

reaction energy in kcal/mol
C=CN(C)C.CC(Br)CCl>>CN(C)CCC(C)(Br)CCl  -20.2
C=CN(C)C.[SiH3]CCBr>>CC([SiH2]CCBr)N(C)C  -22.4
CC(S)C(N)N.Cn1cc(Br)sc1=N>>C[C@@H](S[C@H]1[C@H](Br)SC(=N)N1C)C(N)N  -18.3
C[SiH2]C(N)=S.FCC1=CCN1>>C[SiH2][C@@](N)(S)[C@@H]1CN=C1CF  -14.5
O=c1oc2nn1NCN2.OCCC#CF>>O=C1OC2(C(F)=C=CCO)NCNN1N2  -80.1
C1=CCC=C1.O=C(O)CCCBr>>O=C(CCCBr)OC1C=CCC1  -11.1